Calculated barriers (gas phase, electronic energies; relative to separate molecules; closed-shell steps only; from a machine-learned potential)

**C=C=CC#CF.ClCC1=CS1**

| product | barrier (kJ/mol) |
|---|---|
| C=C=CC1=C(F)C2[C-](CCl)[S+]12 | 40 ± 3 |
| FC#C/C=C1/C[S+]2[C-](CCl)C12 | 44 ± 3 |
| C=C=CC1=C(F)C1C(=S)CCl | 66 ± 3 |

* * *

**CCCN/C=N/CC**

| product | barrier (kJ/mol) |
|---|---|
| CCC/N=C/NCC | 205 ± 2 |
| C=CC.CCNC=N | 241 ± 2 |
| C=C.CCCNC=N | 309 ± 2 |
| CCCN.[C-]#[N+]CC | 361 ± 2 |

* * *

**C=C1CC1SC.CC(C)CN=S**

| product | barrier (kJ/mol) |
|---|---|
| CSC1=C(CSNCC(C)C)C1 | 52 ± 9 |
| C=C1C(SC)C[N+]1([S-])CC(C)C | 205 ± 9 |
| CS[C@H]1C[C@H]1CC(C)(C)CN=S | 378 ± 9 |

* * *

**CC1C=CN2C=C1O2.CO/C(N)=C/Br**

| product | barrier (kJ/mol) |
|---|---|
| COC(=N)[C@H](Br)[C@H]1CN2C=C(O2)[C@@H]1C | 130 ± 4 |

* * *

**C/C(N)=C1/OCC(N)S1**

| product | barrier (kJ/mol) |
|---|---|
| CC(N)C(=S)OCC=N | 183 ± 3 |
| C/C(N)=C(\S)OCC=N | 229 ± 3 |

* * *

**CC(CO)OCON**

| product | barrier (kJ/mol) |
|---|---|
| C/C=C/O.NOCO | 306 ± 2 |
| CC(CO)OC=O.N | 306 ± 9 |
| C=C(C)OCON.O | 332 ± 2 |
| C=O.CCOCON | 413 ± 2 |